[1,3] shift of a group, calculated (gas phase, no zero-point energy; closed-shell steps only; machine-learned potential)

reaction energy in kJ/mol
C#CC(O)(F)CC=C>>C=CCC(F)=C=CO  +24 ± 2
C/C(Br)=C1\OC1=S>>C/C(Br)=C1/SC1=O  -107 ± 2
C=C(C)C1CS1>>CC1=CCSC1  -70 ± 2
CNC(=O)SCSC>>CNC(=S)OCSC  +51 ± 2
CBOCCC>>C=[O+][BH-](C)CC  +195 ± 2
C/C=C/OF>>CC(F)C=O  -354 ± 2
C=C(Br)C(=S)OC>>C=C(Br)C(=O)SC  -60 ± 2
C=C=C(OC)SCC>>C=C(C)C(=O)SCC  -199 ± 2
CC(=S)C(=N)OCO>>CC(=S)C(=O)NCO  -60 ± 2
CC1=NCSC1CF>>C=N[C@@]1(C)S[C@H]1CF  +87 ± 2
C#CC(C)(CC)[SiH2]C>>CCC(C)=C=C[SiH2]C  -31 ± 2
FCC1=CC[C@@H](F)[C@]12CS2>>FCC1=C2CS[C@H]1C[C@H]2F  +246 ± 9
C/N=C/C(C)(N)/N=C(\C)OC>>C/N=C/C(C)=N/C(C)(N)OC  +19 ± 3
NC1OC=CO1>>N[C@@H]1O[C@H]1C=O  +35 ± 2
CO/C(C)=C(\C=O)CF>>CC(=O)C(C)(C=O)CF  -79 ± 3